Calculated reactions and barriers (gas phase, electronic energies; reactants and products apart; machine-learned potential)

CN[C:3](C#N)([O:2]C#[CH:1])[CH3:4] → C(=[CH2:1])=[O:2].CN[C:3](C#N)=[CH2:4] (loss of ketene): broken O2-C3, C4-H5; formed C1-H5; energy change -17 ± 1 kcal/mol   activation energy 22 ± 1 kcal/mol

CN[C:3](C)(C#[N:4])[O:2]C#[CH:1] → CN[C:3](C)=C=[N:4][CH:1]=C=[O:2] ([3,3] sigmatropic shift): broken O2-C3; formed C1-N4; energy change -2 ± 1 kcal/mol   activation energy 23 ± 1 kcal/mol

C#C[O:1][C:2](C#N)(NC)[CH3:3] → C#C[OH:1].CN[C:2](C#N)=[CH2:3] (fragmentation): broken O1-C2, C3-H4; formed O1-H4; energy change 17 ± 1 kcal/mol   activation energy 39 ± 1 kcal/mol


CCNCC[CH:2](C#[CH:1])[O:3]C=[CH2:4] → CCNCC[CH:2]=C=[CH:1][CH2:4]C=[O:3] ([3,3] sigmatropic shift): broken C2-O3; formed C1-C4; energy change -20 ± 1 kcal/mol   activation energy 33 ± 1 kcal/mol

C#C[CH:1]([CH2:2]CNCC)[O:3]C=[CH2:4] → C#C/[CH:1]=[CH:2]\CNCC.C(=[O:3])[CH3:4] (loss of acetaldehyde): broken C1-O3, C2-H5; formed C4-H5; energy change 1 ± 1 kcal/mol   activation energy 48 ± 1 kcal/mol

C=[CH:4][O:3][CH:2](C#[CH:1])CCNCC → C=[C:4]=[O:3].CCNCC[CH:2]=C=[CH2:1] (loss of ketene): broken C2-O3, C4-H5; formed C1-H5; energy change 3 ± 1 kcal/mol   activation energy 50 ± 1 kcal/mol

C#C[CH:1](CCNCC)[O:2][CH:3]=C → C#C[C:1](CCNCC)=[O:2].C=[CH2:3] (loss of ethylene): broken C1-H4, O2-C3; formed C3-H4; energy change 5 ± 1 kcal/mol   activation energy 106 ± 2 kcal/mol


O=C1C[O:1][O:2]C1=C=S → O=C(C[O-:1])C(C#[S+])=[O:2] (ring opening): broken O1-O2; energy change 3 ± 2 kcal/mol   activation energy 8 ± 2 kcal/mol


COC[NH:3][OH:4].N[C@@H]1[O:1][C@:2]1(O)Br → COC[NH+:3]([C:2](O)(Br)C(N)[OH:1])[O-:4] (two become one): broken O1-C2, O4-H5; formed O1-H5, C2-N3; energy change -15 ± 1 kcal/mol   activation energy 26 ± 1 kcal/mol


CCS[C:3]1=C[NH:4]O1.N=CC/[CH:1]=[CH:2]/O → CCS[C@@:3]1([C@H:2](O)[CH2:1]CC=N)C=[N:4]O1 (addition): broken N4-H5; formed C1-H5, C2-C3; energy change -34 ± 1 kcal/mol   activation energy 26 ± 1 kcal/mol


CC/[C:1](SC)=C1/CC[C:2]1(Cl)[Cl:3] → CC[C:1](SC)(C1=[C:2](Cl)CC1)[Cl:3] ([1,3] shift of a group): broken C2-Cl3; formed C1-Cl3; energy change 2 ± 1 kcal/mol   activation energy 36 ± 1 kcal/mol


C/[CH:1]=C(/OCl)[CH3:2].CC(=O)[C:3](C)=[NH:4] → CC(=O)[C@:3](C)([C@H:1](C)C(OCl)=[CH2:2])[NH2:4] (addition): broken C2-H5; formed C1-C3, H5-N4; energy change -16 ± 1 kcal/mol   activation energy 28 ± 1 kcal/mol

C/[CH:1]=[C:2](\C)OCl.CC(=N)C([CH3:3])=[O:4] → CC(=N)C(=[CH2:3])[O:4][C:2](C)(OCl)[CH2:1]C (addition): broken C3-H5; formed C1-H5, C2-O4; energy change -8 ± 1 kcal/mol   activation energy 41 ± 1 kcal/mol


Cl[C@@]12C([OH:1])=C[C@@H:2]1[S:3]2 → ClC1([SH:3])C(=[O:1])C=[CH:2]1 (rearrangement): broken O1-H4, C2-S3; formed S3-H4; energy change -23 ± 1 kcal/mol   activation energy 13 ± 1 kcal/mol

O[C:1]1=C[C@@H:2]2[S:3][C@:4]12Cl → [OH+]=[C:1]=C/[CH:2]=[C:4](\Cl)[S-:3] (rearrangement): broken C1-C4, C2-S3; energy change 23 ± 1 kcal/mol   activation energy 31 ± 1 kcal/mol

OC1=C[C@@H:1]2S[C@:2]12Cl → Oc1c[cH:1]s[c:2]1Cl (ring opening): broken C1-C2; energy change -53 ± 1 kcal/mol   activation energy 34 ± 2 kcal/mol